Retro-[4+2] cycloaddition: 12 computed examples (gas phase, electronic energies; products apart; closed-shell steps only; machine-learned potential, ±2 kJ/mol)

(reaction energy; kJ/mol)
CC1=C=NC(=O)C(F)C1=O → CC(=C=O)C#N.O=C=CF: +57
C/N=C1/OCN=C=C1O → C=O.CN=C=C(O)C#N: -50
CC1CC=C(N)NO1 → C=CC(=N)N.CC=O: -69
C[C@@]1(Br)N=CO[C@@H](Cl)O1 → C/C(Br)=N/C=O.O=CCl: +41
CC1=C=CCC(N)S1 → C=CC#CC.NC=S: +28
CC1=C=CCC(N)S1 → C#CC(C)=S.C=CN: +93
BrC1CCOC2=C1C2 → C=C.O=C1C/C1=C/Br: +56
CC1(F)OCC=NC1=O → C=CN=C=O.CC(=O)F: -16
C[C@@H]1C[C@@](C)(F)N=CO1 → C/C(F)=N/C=O.C=CC: +128
CCC1(C)C=COCC1 → C=C.CC/C(C)=C/C=O: +113
CCC1(C)C=COCC1 → C=C.CC/C(C)=C\C=O: +113
CC1SCC=CC1=O → C=CC=C=O.CC=S: +193